Loss of carbon dioxide, calculated barrier and reaction energy (gas phase, electronic energies; products apart, ions in contact; closed-shell steps only; machine-learned potential, ±0.6 kcal/mol)

barrier, reaction energy in kcal/mol
O=COC/C=C\[SiH3]>>C=CC[SiH3].O=C=O  53.7  -20.3
CC(=O)OC/N=C/N>>C=NC(C)N.O=C=O  75.9  -0.3
O=COC(P)C=C=S>>O=C=O.P/C=C/C=S  48.2  -27.0
C/C(O)=[NH+]/CC(=O)O>>C/[NH+]=C(/C)O.O=C=O  82.4  -10.7